Calculated reactions, lowest barriers found (gas phase, no zero-point energy; reactants and products apart; closed-shell steps only; from a machine-learned potential)

Reactions of C=COC.O=C(F)Cc1ccco1

| product | barrier (kJ/mol) | reaction energy (kJ/mol) | kind |
|---|---|---|---|
| CO[C@@H]1C[C@@]2(CC(=O)F)C=C[C@@H]1O2 | 123 ± 4 | -48 ± 4 | [4+2] cycloaddition |
| CO[C@@H](C)[C@H]1C=CO/C1=C\C(=O)F | 157 ± 4 | -41 ± 4 | addition |
| COCCC1C=CO/C1=C\C(=O)F | 191 ± 4 | -36 ± 4 | addition |
| C=C(OC)C1(CC(=O)F)C=CCO1 | 235 ± 4 | -29 ± 4 | addition |
| COCCc1ccc(CC(=O)F)o1 | 416 ± 4 | -97 ± 4 | addition |
| COCCc1coc(CC(=O)F)c1 | 435 ± 4 | -86 ± 4 | addition |

Reactions of C=C(Br)C(N)F.O=C1N2CC12S

| product | barrier (kJ/mol) | reaction energy (kJ/mol) | kind |
|---|---|---|---|
| N[C@@H](F)[C@]1(Br)COC2=NC[C@@]21S | 108 ± 4 | -133 ± 4 |  |
| N[C@@H](F)[C@@H](Br)CS[C@@]12CN1C2=O | 215 ± 9 | -76 ± 4 | addition |

Reactions of COC(=O)CC(=O)F.NO

| product | barrier (kJ/mol) | reaction energy (kJ/mol) | kind |
|---|---|---|---|
| COC(O)(CC(=O)F)NO | 137 ± 3 | -12 ± 3 | addition |
| CO.NOC(=O)CC(=O)F | 187 ± 3 | 12 ± 3 |  |

Reactions of N.O=C(F)CB(O)O

| product | barrier (kJ/mol) | reaction energy (kJ/mol) | kind |
|---|---|---|---|
| NC(O)(F)CB(O)O | 133 ± 2 | -30 ± 2 | addition |

Reactions of CC(S)(BS)CP

| product | barrier (kJ/mol) | reaction energy (kJ/mol) | kind |
|---|---|---|---|
| CC(CP)B(S)S | 131 ± 2 | -107 ± 2 |  |
| CC(P)(BS)CS | 158 ± 2 | -7 ± 2 |  |
| C=C(BS)CP.S | 204 ± 2 | 73 ± 2 | loss of hydrogen sulfide |
| C/C(BS)=C/P.S | 268 ± 2 | 74 ± 2 | loss of hydrogen sulfide |

Reactions of C=C/C=C/OC.O=C(F)Cc1cccs1

| product | barrier (kJ/mol) | reaction energy (kJ/mol) | kind |
|---|---|---|---|
| CO[C@@H]1C=CC[C@H]2C=C(CC(=O)F)S[C@H]21 | 135 ± 4 | -75 ± 4 | [4+2] cycloaddition |

Reactions of SC/C=C1\CO1

| product | barrier (kJ/mol) | reaction energy (kJ/mol) | kind |
|---|---|---|---|
| [O-]C1=CC[SH+]C1 | 89 ± 2 | 33 ± 2 | [1,5] shift of a group |
| [S-]CCC1=[O+]C1 | 212 ± 2 | 186 ± 9 | [1,3] hydrogen shift |
| C1O[C@@H]1[C@@H]1CS1 | 246 ± 9 | -43 ± 2 |  |

Reactions of C=C(CCN)NN

| product | barrier (kJ/mol) | reaction energy (kJ/mol) | kind |
|---|---|---|---|
| C=C(C)NN.C=N | 210 ± 2 | 95 ± 2 |  |
| C/C(CCN)=N/N | 239 ± 2 | -45 ± 2 | [1,3] hydrogen shift |
| C=C=NN.CCN | 472 ± 2 | 121 ± 2 |  |